Calculated relative energies of isomers, eV (electronic energies, gas phase; best shapes found; ±0.02 eV)

C=CN(C)CF  0.00
CN1CC1CF  0.65
C=CCN(C)F  1.93

C=C/N=C(/C=N)OC#CC  0.00
CC(=C=O)N/C=C1/C2CN12  0.81
CC#CO[C@]1(C=N)[C@H]2CN21  1.52

CC1(C=C=O)C=NC1  0.00
C#CO/C=N\C(=C)C  1.22
C#COC1=NCC1C  1.41
C#CO/C=C(\C)N=C  1.59
C#CO[C@H]1N=C[C@@H]1C  1.67
C#COC1NCC1=C  1.89
C#CO[C@H]1N2C[C@]12C  2.47

C=C1OCS[C@H](Br)[C@@]1(F)CC  0.00
C=C1OCS[C@@H](CC)[C@]1(F)Br  0.19
C[C@H]1[C@]2(F)[C@@H](Br)SCO[C@]12C  0.67
C=C(OCBr)C(F)(C=S)CC  0.72
C#C[C@](F)(CC)[C@@H](Br)SCO  1.26

C=C1C[C@@H](/C=C/Cl)O[C@H]1C  0.00
CC1=C=C[C@H](Cl)C[C@H](C)O1  0.79
C#C[C@H](C)O[C@@H](C)/C=C/Cl  1.34

C[Si@H]1C[C@H](O)CC=N1  0.00
C=CN[SiH](C)CC=O  0.18
C[SiH](C)/N=C\CC=O  0.42

CC1=C(Cl)SCC1C  0.00
CC/C=C(\C)C(=S)Cl  0.55
C/C=C/C(C)=C(\S)Cl  0.72
CCC(Cl)C(C)=C=S  0.78

CC/C=C/C(C)=S  0.00
C/C=C/C=C(/C)S  0.07
CC/C=C\C(C)=S  0.17
CC(=S)[C@H]1C[C@@H]1C  0.27

CCC1SCP(N)CN1C  0.00
CCC(SCP=N)N(C)C  0.73
CCC(SC)N(C)CP=N  1.08

CSCC1=NCC1  0.00
C=NC(=C)CSC  0.00
CS/C=C1\CCN1  0.17